Computed reactions and their energies (electronic energies, gas phase; relative to the pair in contact; products in contact; closed-shell steps only; from a machine-learned potential, ±3 kJ/mol)

Start: B.CC(C=O)=S(C)(=O)[O-]
- [BH3-]C(C)(C=O)S(C)(=O)=O: ΔE -138 kJ/mol

Start: CC=C1C=CC(=[NH2+])C=C1.O
- C/C=C1\C=CC(=[NH2+])C(O)C1: ΔE 62 kJ/mol

Start: BrCC1CCC1.C=[N+]([O-])[O-]
- O=[N+]([O-])CCC1CCC1.[Br-]: ΔE -189 kJ/mol
- C=C1CCC1.C=[N+]([O-])O.[Br-]: ΔE -7 kJ/mol
- C=C1CCC1.C[N+](=O)[O-].[Br-]: ΔE -70 kJ/mol